Calculated reactions, lowest barriers found (gas phase, electronic energies; reactants and products apart; closed-shell steps only; ±3 kJ/mol)

CBCC=C(C)C
1. C=CC(C)(C)BC; barrier 38 kJ/mol   energy change 23 kJ/mol  ([1,3] shift of a group)
CC(N)C1=CCCC=N1
1. CC(N)C1=NC=CCC1; barrier 191 kJ/mol   energy change -5 kJ/mol  ([1,5] hydrogen shift)
2. CC(N)C1=NCCC=C1; barrier 192 kJ/mol   energy change -2 kJ/mol  ([1,5] hydrogen shift)
3. C[C@@H](N)[C@]12C=CC[C@H]1N2; barrier 355 kJ/mol   energy change 63 kJ/mol
C=CC/C(CCN)=N\C
1. C=N[C@@]1(CCN)C[C@H]1C; barrier 187 kJ/mol   energy change 35 kJ/mol
2. C=CCC(=C)NC.C=N; barrier 189 kJ/mol   energy change 98 kJ/mol
3. C/N=C1\CCCNCC1; barrier 238 kJ/mol   energy change -49 kJ/mol
4. C=CCC1(NC)CCN1; barrier 255 kJ/mol   energy change 45 kJ/mol
5. C=CC/C(=C/CN)NC; barrier 273 kJ/mol   energy change 15 kJ/mol  ([1,3] hydrogen shift)
6. C=CC/C(C=C)=N\C.N; barrier 279 kJ/mol   energy change 65 kJ/mol  (loss of ammonia)
7. C#C.C=C(CCN)NC; barrier 313 kJ/mol   energy change 161 kJ/mol  (loss of acetylene)
CC(=S)ON.N[C@]12C[C@]1(P)C2
1. C[C@@](S)(C[C@@]1(P)CC1=N)ON; barrier 192 kJ/mol   energy change -75 kJ/mol